Loss of water: 12 computed examples (gas phase, no zero-point energy; products apart; closed-shell steps only; ±2 kJ/mol)

reaction energy in kJ/mol
OC1C=C(Cl)ON1>>Clc1ccno1.O  -61
CCNC(O)(O)CCF>>CC/N=C(\O)CCF.O  +47
O=C(O)NC(O)NS>>O.O=C(O)N/C=N/S  +70
C#C[C@]1(O)NC[C@@H]1C>>C#CC1=NCC1C.O  +51
CC(C)(C=S)C(N)O>>CC(C)(C=N)C=S.O  +59
O[C@H]1C[SiH2]N2C[C@@H]12>>C1=CC2CN2[SiH2]1.O  +41
C=COC(=O)N(C)O>>C=COC(=O)N=C.O  -70
CC/C(CO)=C(/C)CCl>>C=C(CC)C(=C)CCl.O  +39
C[C@H](O)C[C@](C)(Cl)[SiH2]Cl>>C=CCC(C)(Cl)[SiH2]Cl.O  +65
C[C@]1(O)CC[C@]1(Cl)ON>>CC1=CCC1(Cl)ON.O  +82
CC/C(CO)=C(/C)CCl>>C=C(CC)/C(C)=C\Cl.O  +43
O[C@H](F)[C@@H]1CCO1>>F/C=C1/CCO1.O  +107